Easiest reactions found, calculated (gas phase, no zero-point energy; products apart; closed-shell steps only; from a machine-learned potential, ±0.5 kcal/mol)

{"reactant": "CN[C@]1(C)S[C@@H]1F", "reactions_kcal_mol": [{"product": "C/[NH+]=C(\\C)C(F)[S-]", "reaction_energy": 11, "barrier": 17, "type": "ring opening"}, {"product": "C/N=C(\\C)C=S.F", "reaction_energy": 8, "barrier": 22, "type": "loss of hydrogen fluoride"}, {"product": "C=C(NC)C(F)S", "reaction_energy": 2, "barrier": 31}, {"product": "CNC(C)C(F)=S", "reaction_energy": 0, "barrier": 38}, {"product": "CN/C(C)=C(\\F)S", "reaction_energy": 3, "barrier": 43}]}

* * *

{"reactant": "CC[SiH]1CCCC1=O", "reactions_kcal_mol": [{"product": "C=CC[SiH](C=O)CC", "reaction_energy": 21, "barrier": 69}, {"product": "CC[SiH]1CCC=C1O", "reaction_energy": 3, "barrier": 70, "type": "[1,3] hydrogen shift"}, {"product": "CC[Si]1=C(O)CCC1", "reaction_energy": 31, "barrier": 73, "type": "[1,3] hydrogen shift"}, {"product": "CCC[Si](=C=O)CC", "reaction_energy": 27, "barrier": 81}, {"product": "CC/C=C1/O[SiH]1CC", "reaction_energy": 19, "barrier": 94}]}